Isomers, calculated energies in kcal/mol (gas phase, no zero-point energy; best shapes found; ±0.5 kcal/mol)

C#CC(N)C(C)=O  0.0
C#CC(=N)C(C)O  3.3
C#C[C@]1(N)O[C@H]1C  20.1